Easiest reactions found, calculated (gas phase, electronic energies; reactants and products apart; closed-shell steps only)

Reactant: OC#CC#C[SiH3]
Product: O=C=CC#C[SiH3]
Reaction energy: -27.8 ± 0.4 kcal/mol
Barrier: 59.4 ± 0.4 kcal/mol

* * *

Reactant: C[C@H]1CC[C@]1(C)P(=[NH2+])=C[O-]
Product: CC1=CCC1C.N/P=C\O
Reaction energy: 33.0 ± 0.7 kcal/mol
Barrier: 56.7 ± 0.7 kcal/mol

Reactant: C[C@H]1CC[C@]1(C)P(=[NH2+])=C[O-]
Product: C[C@H]1CC[C@H]1C.[NH2+]=P#C[O-]
Reaction energy: 23.4 ± 0.7 kcal/mol
Barrier: 63.0 ± 0.8 kcal/mol

Reactant: C[C@H]1CC[C@]1(C)P(=[NH2+])=C[O-]
Product: C[C@H]1CC[C@]1(C)P1N[C@H]1O
Reaction energy: 19.3 ± 0.7 kcal/mol
Barrier: 71.6 ± 2.2 kcal/mol

* * *

Reactant: N#CC=C=CO.NC(C=O)OO
Product: N#C/C=C/C=O.NC(C=O)OO
Reaction energy: -24.2 ± 0.8 kcal/mol
Barrier: 24.6 ± 0.8 kcal/mol

Reactant: N#CC=C=CO.NC(C=O)OO
Product: C#C[C@H](O)C(=O)[C@H](N)OO.C#N
Reaction energy: 0.3 ± 0.8 kcal/mol
Barrier: 65.3 ± 0.9 kcal/mol

* * *

Reactant: C=C1CC(ON=C=O)S1
Product: C=C1CC(=O)S1.N#CO
Reaction energy: -31.4 ± 0.6 kcal/mol
Barrier: 39.5 ± 0.7 kcal/mol

Reactant: C=C1CC(ON=C=O)S1
Product: CC(=S)/C=C\ON=C=O
Reaction energy: -1.4 ± 0.6 kcal/mol
Barrier: 76.8 ± 0.7 kcal/mol

* * *

Reactant: N#CN1C=CO1
Product: N#C/N=C/C=O
Reaction energy: -62.5 ± 0.5 kcal/mol
Barrier: 14.1 ± 2.0 kcal/mol

Reactant: N#CN1C=CO1
Product: N#C/N=C\C=O
Reaction energy: -60.8 ± 0.5 kcal/mol
Barrier: 19.6 ± 2.0 kcal/mol

Reactant: N#CN1C=CO1
Product: N#CN1[C]CO1
Reaction energy: 32.9 ± 0.4 kcal/mol
Barrier: 62.0 ± 0.4 kcal/mol

* * *

Reactant: CC1=NCC(C=S)N1[SiH3]
Product: C=S.Cc1nccn1[SiH3]
Reaction energy: 10.1 ± 0.6 kcal/mol
Barrier: 45.4 ± 0.7 kcal/mol

Reactant: CC1=NCC(C=S)N1[SiH3]
Product: C=NC1(C)SC=CN1[SiH3]
Reaction energy: 10.8 ± 0.6 kcal/mol
Barrier: 45.9 ± 0.7 kcal/mol

Reactant: CC1=NCC(C=S)N1[SiH3]
Product: CC1=NCC2CS[SiH2]N12
Reaction energy: -40.1 ± 0.6 kcal/mol
Barrier: 47.1 ± 0.6 kcal/mol

Reactant: CC1=NCC(C=S)N1[SiH3]
Product: CC1=NC/C(=C\S)N1[SiH3]
Reaction energy: -5.0 ± 0.6 kcal/mol
Barrier: 58.7 ± 0.6 kcal/mol

Reactant: CC1=NCC(C=S)N1[SiH3]
Product: CC1=NC(C=S)CN1[SiH3]
Reaction energy: 1.7 ± 0.6 kcal/mol
Barrier: 66.6 ± 0.6 kcal/mol

Reactant: CC1=NCC(C=S)N1[SiH3]
Product: C/C(=N\[SiH3])N1CC=CS1
Reaction energy: 12.5 ± 0.6 kcal/mol
Barrier: 70.7 ± 2.1 kcal/mol

Reactant: CC1=NCC(C=S)N1[SiH3]
Product: C=C1NCC(C=S)N1[SiH3]
Reaction energy: 12.8 ± 0.6 kcal/mol
Barrier: 72.0 ± 0.7 kcal/mol

Reactant: CC1=NCC(C=S)N1[SiH3]
Product: CC(/N=C\CC=S)=N\[SiH3]
Reaction energy: 20.0 ± 0.6 kcal/mol
Barrier: 77.5 ± 0.6 kcal/mol